Isomers by computed energy, kJ/mol (gas phase, electronic energies; best shapes found)

ClC1CCNC1  0
C=NCCCCl  50 ± 2
Cl[C-]1CC[NH2+]C1  279 ± 2

CC(=O)C1=C(C)CC(=O)N1  0
C[C@@]12CC(=O)N[C@]1(C=O)C2  67 ± 3
CC1(C)CC(=O)NC1=C=O  81 ± 3
CC1(C)CC(O)=NC1=C=O  109 ± 3
CC(C)(C)C(=C=O)N=C=O  117 ± 3
CC1(C)C=C([O-])[NH+]=C1C=O  185 ± 9
CC1(C)C=C(O)NC1=C=O  187 ± 3
CC(C)(C=C=O)C(N)=C=O  213 ± 3
C=C(C)CC(=O)NC#CO  275 ± 3
CC1(C)C[C@@]23N[C@@]12C(=O)O3  355 ± 3

C=C1CSNC1(CC)C(=N)Cl  0
C#CC(CC)(NSC)C(=N)Cl  132 ± 3
CS[NH+]1[C-]2CCCC21C(=N)Cl  252 ± 3

C#CC(F)OC(C)=O  0
CC(=O)OC=C=CF  21 ± 2
C=C(O)OC=C=CF  137 ± 2

C=C1CC(=C)C1(C)CC  0
C=C1C[C@@]2(C)[C@H](C)[C@@]12C  15 ± 2
C=C1[C@@H]2C[C@@H]2[C@@]1(C)CC  30 ± 2
C=C1C[C@@H]2CCC[C@@]12C  33 ± 2
CCC1(C)[C@@]23CC[C@]12C3  129 ± 2

F/C=C/C=S  0
F/C=C\C=S  1 ± 1
FC=C=CS  87 ± 1
C#CC(F)S  92 ± 2
FCC1=CS1  147 ± 1